Computed reactions, easiest found (electronic energies, gas phase; reactants and products apart; closed-shell steps only; machine-learned potential)

reaction, barrier, reaction energy (kcal/mol)
C/C=C\OC -> C=CC.C=O | 81.0 ± 2.0 | 12.0 ± 0.2
C=C(CN)NCOCCC -> C=NC(=C)CN.CCCO | 59.3 ± 0.7 | 17.3 ± 0.7
C=C(CN)NCOCCC -> CCCOCNC1(C)CN1 | 66.2 ± 0.7 | 9.9 ± 0.7
C=C(CN)NCOCCC -> CC[C@H]1OCN[C@@]1(C)CN | 75.3 ± 0.7 | -18.1 ± 0.7
C=C(CN)NCOCCC -> C=CNCOCCC.C=N | 107.6 ± 0.7 | 23.5 ± 0.7
C=C/C=C\CC=C.O -> C=CCC(O)CC=C | 58.4 ± 0.3 | -10.9 ± 0.3
C=C/C=C\CC=C.O -> C=CCC(O)/C=C\C | 59.2 ± 0.3 | -11.4 ± 0.3
C=C/C=C\CC=C.O -> C=CC/C=C\CCO | 60.3 ± 0.3 | -9.8 ± 0.3
C=C/C=C\CC=C.O -> C=CCC/C=C\CO | 64.0 ± 0.3 | -7.0 ± 0.3
C=C(Br)C(N)=O.CC(C)=CC=N -> CC1(C)C=CNC(Br)(C(N)=O)C1 | 26.5 ± 0.9 | -36.9 ± 0.8
C=C(Br)C(N)=O.CC(C)=CC=N -> C=C(Br)C(=O)NC(C=N)C(C)C | 71.4 ± 0.8 | -17.4 ± 0.8
C=C/C=C/CC=C.NN -> C=CCC(/C=C\C)NN | 36.5 ± 0.6 | -16.6 ± 0.6
C=C/C=C/CC=C.NN -> C=CCC(CC=C)NN | 46.8 ± 0.6 | -17.4 ± 0.6
C=C/C=C/CC=C.NN -> C=C/C=C/CCCNN | 54.5 ± 0.6 | -20.2 ± 0.6
C=C/C=C/CC=C.NN -> C=CCC/C=C/CNN | 60.3 ± 0.6 | -15.2 ± 0.6
C=C1CC12NO2.CC1(F)N=N1 -> C[C@]1(F)NN1CC1=C[C@]12NO2 | 36.4 ± 0.8 | -10.1 ± 0.8
BC.C=C/C=C\C#CC -> CBC(C)/C=C\C#CC | -3.1 ± 0.6 | -32.5 ± 0.6
BC.C=C/C=C\C#CC -> CBC/C=C/CC#CC | 46.5 ± 0.7 | -28.0 ± 0.6
BC.C=C/C=C\C#CC -> BCC(C)=C=CCC=C | 56.8 ± 2.1 | -13.5 ± 0.6
BC.C/C=C/O -> CBC(C)CO | -4.4 ± 0.4 | -28.4 ± 0.4
BC.C/C=C/O -> B[C@H](C)[C@H](C)O | 16.1 ± 0.4 | -19.5 ± 0.4
BC.C/C=C/O -> BC(O)C(C)C | 19.7 ± 0.4 | -16.4 ± 0.4
BC.C/C=C/O -> BC/C=C/O.C | 32.2 ± 0.4 | -0.4 ± 0.4
C/C=C/c1ccco1.[SiH4] -> CC/C=C1/OC=CC1[SiH3] | 36.4 ± 0.6 | -10.2 ± 0.6
C/C=C/c1ccco1.[SiH4] -> CC([SiH3])/C=C1\CC=CO1 | 41.0 ± 0.6 | -8.7 ± 0.6
C/C=C/c1ccco1.[SiH4] -> CCC([SiH3])c1ccco1 | 56.8 ± 0.7 | -24.9 ± 0.6
C/C=C/c1ccco1.[SiH4] -> CC([SiH3])/C=C1/CC=CO1 | 59.7 ± 0.7 | -9.1 ± 0.6
C/C=C/c1ccco1.[SiH4] -> C/C=C/[C@H]1OC=C[C@@H]1[SiH3] | 64.8 ± 0.6 | -6.0 ± 0.6
C/C=C/c1ccco1.[SiH4] -> C/C=C/C1([SiH3])CC=CO1 | 73.7 ± 0.6 | -3.8 ± 0.6
CC(S)/C=N/C(=N/O)NO -> CC(S)/C=N/C(=N)N=O.O | 36.5 ± 2.2 | -9.2 ± 0.7
CC(S)/C=N/C(=N/O)NO -> C[C@H](S)/C=N/[C@]1(NO)NO1 | 79.0 ± 0.7 | 11.7 ± 0.7
C=CC=C.N -> C/C=C\CN | 41.2 ± 0.4 | -11.1 ± 0.4
C=CC=C.N -> C=CCCN | 52.8 ± 0.4 | -11.1 ± 0.3
C=CC=C.N -> C=CC(C)N | 60.0 ± 0.3 | -13.1 ± 0.3
C=C/C=C/c1cccs1.C=C/C=C\OC -> CO/C=C\[C@H]1CC=C[C@@H](c2cccs2)C1 | 24.5 ± 1.1 | -35.1 ± 1.1
C=C/C=C/c1cccs1.C=C/C=C\OC -> C=C[C@H]1C=C2SC=C[C@H]2C[C@@H]1/C=C\OC | 30.4 ± 1.1 | -14.8 ± 1.1